Calculated reactions, lowest barriers found (gas phase, electronic energies; products apart; closed-shell steps only)

product, barrier, reaction energy (kcal/mol)

**CO[C@H](C)[C@H]1NCCO1**
COC(C)[C]NCCO	51.9 ± 0.6	+34.1 ± 0.6
COC(C)/C=N\CCO	59.5 ± 0.7	+9.0 ± 0.6
C/C=C1\NCCO1.CO	77.3 ± 0.6	+13.5 ± 0.6  (loss of methanol)

* * *

**COCC(C)/C=N/F**
COCC(C)C#N.F	46.9 ± 0.6	-43.9 ± 0.6  (loss of hydrogen fluoride)
COC/C(C)=C\NF	67.7 ± 0.6	+11.9 ± 0.6  ([1,3] hydrogen shift)
COCC(C)/N=C/F	67.7 ± 0.6	-38.0 ± 0.6
C[C@H]1COC[C@H]1NF	77.3 ± 2.1	-4.9 ± 0.6

* * *

**CCC[C@]1(C)[C@@H](C)C[C@@H]1N**
C/C=C(\C)CCC.C=CN	71.0 ± 2.1	+17.2 ± 0.7  (retro-[2+2] cycloaddition)